Loss of methanol, calculated barrier and reaction energy (gas phase, no zero-point energy; products apart, ions in contact; closed-shell steps only; from a machine-learned potential)

(barrier, reaction energy; kcal/mol)
C=CC(O)(C=O)OC → C=CC(=O)C=O.CO: 47.1 ± 0.3, +12.8 ± 0.3
CNC(=O)/C(=C/S)CCO → C=C(C=S)C(=O)NC.CO: 67.0 ± 0.7, +29.2 ± 0.7
C=C=C(N)C(C)(COC)OC → C=C=C(N)C(=C)COC.CO: 65.8 ± 0.8, +16.7 ± 0.8
C=C(CN)OC → C=C=CN.CO: 86.3 ± 0.4, +32.9 ± 0.4
COC(O)(F)C#CON → CO.NOC#CC(=O)F: 42.9 ± 0.6, +5.1 ± 0.6
CON(C)C1CO1 → C=NC1CO1.CO: 58.9 ± 0.5, -17.2 ± 0.5
C=C[C@](O)(OC)[C@H](CN)CBr → C=CC(=O)C(CN)CBr.CO: 48.9 ± 0.8, +14.3 ± 0.8
COC(C)(N=O)SN → C=C(N=O)SN.CO: 74.9 ± 0.6, +24.0 ± 0.6
CO[C@]1(C)CN[C@H](O)CC1=O → C=C1CNC(O)CC1=O.CO: 70.9 ± 0.8, +17.4 ± 0.8
COCN[O-] → C=N[O-].CO: 12.5 ± 0.4, -22.0 ± 0.3